Isomers, calculated energies in kJ/mol (gas phase, electronic energies; best shapes found; from a machine-learned potential)

isomer,energy
C/C=C\C(F)=C(C)C,0
C=CC(C)(F)C(=C)C,10 ± 2
C=C(C)/C(F)=C\CC,11 ± 2
C=CCC(F)=C(C)C,13 ± 2
C=C(C)/C(=C\C)CF,17 ± 2
C=C(C)[C@@]1(F)C[C@H]1C,43 ± 2

isomer,energy
CC(=O)OC([SiH3])CO,0
C[C@@]1(O)OC[C@@H]([SiH3])O1,28 ± 2
C=C(O)OC([SiH3])CO,116 ± 2

isomer,energy
CC#C/C=C\CCl,0
C=C=C=CC(C)Cl,46 ± 2
CC#C[C@@H]1C[C@@H]1Cl,47 ± 2
C=C=C=CCCCl,54 ± 2
CC1=C=CC(Cl)C1,142 ± 9

isomer,energy
CC(S)OC=O,0
O=COCCS,11 ± 2
O=CSCCO,33 ± 2
OC1OCCS1,33 ± 2
C1CSOCO1,112 ± 2

isomer,energy
CC(=[OH+])C(F)F,0
C[C+](F)C(O)F,91 ± 2
CC(O)[C+](F)F,99 ± 2

isomer,energy
C=c1cc[n+](=CO)cc1,0
[OH+]=CCc1ccncc1,31 ± 3
O/C=C\C1=CC=[N+]=CC1,40 ± 3
O=CCC1=CC=[N+]=CC1,80 ± 3
OC[CH+]c1ccncc1,97 ± 3

isomer,energy
CC/C=C\C(=[OH+])Cl,0
[OH+]=C(Cl)CC1CC1,45 ± 2
OC1(Cl)C[CH+]CC1,67 ± 2
C=CC[OH+]C(=C)Cl,153 ± 2

isomer,energy
C=C/C(C)=C\C(C)S,0
C/C=C1\C[C@@H]1[C@H](C)S,78 ± 2
CCC1=C[C@@H]1[C@H](C)S,135 ± 2

isomer,energy
Cc1nc(C(C)C)cn1C,0
Cc1ncc(C(C)C)n1C,5 ± 3
CC(C)c1c[n+](C)[c-]n1C,144 ± 3

isomer,energy
C=C[OH+]B(O)O,0
OB(O)CC=[OH+],13 ± 2
OB(O)/C=C\[OH2+],63 ± 2